Calculated reactions, lowest barriers found (electronic energies, gas phase; reactants and products apart; closed-shell steps only; machine-learned potential)

reaction, barrier, reaction energy (kJ/mol)
CSCCCC=C(C)C>>C=CC(C)C.C=CSC  256 ± 3  106 ± 3
CSCCCC=C(C)C>>C=CCC=C(C)C.CS  299 ± 3  102 ± 3
CSCCCC=C(C)C>>C=CC(=C)C.CCSC  320 ± 9  91 ± 3
CN1NN1OC(=O)F.CSSC(O)(N=O)/N=[NH+]\[O-]>>CN1NN1OC(=O)F.CSSC(O)(N=O)NN=O  227 ± 5  -36 ± 5
C=C=C(O)CC(C)=O>>C=C1C(=O)CC1(C)O  152 ± 1  -36 ± 1
C=C=C(O)CC(C)=O>>C=CC1(O)CC(=O)C1  209 ± 9  -28 ± 1
C=C=C(O)CC(C)=O>>C#C[C@]1(O)C[C@]1(C)O  209 ± 1  104 ± 1
C=C=C(O)CC(C)=O>>C=C(C)OCC#CO  239 ± 1  129 ± 1
C=C=C(O)CC(C)=O>>C=C=C=O.CC(C)=O  393 ± 2  80 ± 1
CC(C)(N)OC=C=CS>>CC(C)=N.O=C/C=C\S  115 ± 3  -50 ± 3
CC(C)(N)OC=C=CS>>C=C(C)N.O=C/C=C/S  149 ± 3  -31 ± 3
CC(C)(N)OC=C=CS>>CC(C)(N)O/C=C/C=S  187 ± 3  -91 ± 3
CCC(C#CCS)CSCN>>CCC1C=C(CS)NCSC1  338 ± 9  -122 ± 3
CCC(C#CCS)CSCN>>C=C.NCSCCC#CCS  468 ± 4  114 ± 3
CN/C=C(\S)NC>>CN/C=C(\[S-])[NH2+]C  132 ± 2  59 ± 2
CN/C=C(\S)NC>>C.CNC(=S)C=N  263 ± 2  -49 ± 2
CCCN(C)COC>>C.CCCN(C)C=O  408 ± 3  -86 ± 2
C=C1NO[C@H](O)C[C@@H]1C>>CC(=N)C(C)CC(=O)O  177 ± 3  -246 ± 3
C=C1NO[C@H](O)C[C@@H]1C>>C/C(=[NH+]/[O-])C(C)CC=O  184 ± 3  6 ± 3
C=C1NO[C@H](O)C[C@@H]1C>>CC(CC=O)C(=N)CO  231 ± 3  -127 ± 3
C=C1NO[C@H](O)C[C@@H]1C>>CC1=NO[C@H](O)C[C@@H]1C  239 ± 3  -53 ± 3
C=C1NO[C@H](O)C[C@@H]1C>>C=C(NO)C(C)CC=O  242 ± 3  27 ± 3